Computed reactions, easiest found (gas phase, no zero-point energy; products apart; from a machine-learned potential, ±0.7 kcal/mol)

{"reactant": "CC(N)(F)C(=C=O)SCO", "reactions_kcal_mol": [{"product": "CC(=N)C(=C=O)SCO.F", "reaction_energy": 9.7, "barrier": 37.8, "type": "loss of hydrogen fluoride"}, {"product": "C=O.C[C@](N)(F)[C@@H]1SC1=O", "reaction_energy": 20.8, "barrier": 38.0, "type": "loss of formaldehyde"}, {"product": "C/C(F)=C1/SCOC1=O.N", "reaction_energy": -3.5, "barrier": 41.9, "type": "loss of ammonia"}, {"product": "C=O.CC(N)(F)C(=S)C=O", "reaction_energy": 26.2, "barrier": 52.8, "type": "loss of formaldehyde"}, {"product": "C=O.CC(N)(F)C(S)=C=O", "reaction_energy": 22.6, "barrier": 56.7, "type": "loss of formaldehyde"}, {"product": "CC(=O)/C(SCO)=C(/N)F", "reaction_energy": -7.0, "barrier": 68.3, "type": "[1,3] shift of a group"}]}

* * *

{"reactant": "NC[C@H]1CC(=O)S[C@H]1O", "reactions_kcal_mol": [{"product": "O=C1C[C@@H]([C@H](O)S)CN1", "reaction_energy": -3.9, "barrier": 29.0}, {"product": "NCC(C=S)CC(=O)O", "reaction_energy": 8.4, "barrier": 49.5}, {"product": "NCC(C=O)CC(O)=S", "reaction_energy": 15.3, "barrier": 49.5}, {"product": "NCC(C=O)CC(=O)S", "reaction_energy": 13.6, "barrier": 56.3}, {"product": "NCC(CC=O)C(O)=S", "reaction_energy": 15.8, "barrier": 65.7}]}